Calculated barriers (gas phase, electronic energies; closed-shell steps only)

reactant: CCOC(O)C(=O)OC
product: CCO.COC(=O)C=O
barrier: 49.2 ± 0.4 kcal/mol

reactant: CCOC(O)C(=O)OC
product: CCO[C@H]1O[C@]1(O)OC
barrier: 51.9 ± 0.4 kcal/mol

reactant: CCOC(O)C(=O)OC
product: CCOC=O.CO.[C-]#[O+]
barrier: 56.9 ± 0.4 kcal/mol

reactant: CCOC(O)C(=O)OC
product: C=C.COC(=O)C(O)O
barrier: 73.0 ± 0.4 kcal/mol

reactant: CCOC(O)C(=O)OC
product: CO[C@]1(O)CCO[C@H]1O
barrier: 83.3 ± 0.4 kcal/mol

reactant: CCOC(O)C(=O)OC
product: CCO/C(O)=C(/O)OC
barrier: 85.7 ± 0.4 kcal/mol

reactant: C=CC(CO/C=C/C)C(=O)O
product: C=CC(=C)C(=O)O.CCC=O
barrier: 46.2 ± 0.4 kcal/mol

reactant: C=CC(CO/C=C/C)C(=O)O
product: C=C[C@H]1COC[C@@H](C)OC1=O
barrier: 58.5 ± 0.5 kcal/mol

reactant: C=CC(CO/C=C/C)C(=O)O
product: C=CC(CO/C=C/C)=C(O)O
barrier: 73.5 ± 0.5 kcal/mol

reactant: C=CC(CO/C=C/C)C(=O)O
product: C=CCCO/C=C/C.O=C=O
barrier: 79.7 ± 0.4 kcal/mol

reactant: C=CC(CO/C=C/C)C(=O)O
product: C/C=C/OCC1=CCOC1O
barrier: 81.2 ± 0.4 kcal/mol

reactant: CS/C([O-])=C/OC(C)=O
product: C=C=O.CS/C([O-])=C/O
barrier: 71.6 ± 0.6 kcal/mol

reactant: CS/C([O-])=C/OC(C)=O
product: [CH2-][SH+]/C([O-])=C/OC(C)=O
barrier: 82.0 ± 0.6 kcal/mol

reactant: CS/C([O-])=C/OC(C)=O
product: CS/C(O)=[C-]/OC(C)=O
barrier: 99.9 ± 0.7 kcal/mol

reactant: N[C@]1(S)CCC[C@H]1O
product: [NH3+][C@]1([S-])CCC[C@H]1O
barrier: 26.2 ± 0.6 kcal/mol

reactant: N[C@]1(S)CCC[C@H]1O
product: NC(=S)CCCCO
barrier: 67.9 ± 0.6 kcal/mol

reactant: N[C@]1(S)CCC[C@H]1O
product: CCCC(N)(S)C=O
barrier: 84.5 ± 0.6 kcal/mol

reactant: O=C=C1CC1(Cl)CO
product: O=C=C=C(CO)CCl
barrier: 54.6 ± 2.1 kcal/mol

reactant: O=C=C1CC1(Cl)CO
product: O=C1OC[C@]2(Cl)C[C@@H]12
barrier: 58.5 ± 0.6 kcal/mol

reactant: O=C=C1CC1(Cl)CO
product: OC#CC/C(Cl)=C\O
barrier: 59.1 ± 0.6 kcal/mol

reactant: O=C=C1CC1(Cl)CO
product: OC#CC/C(Cl)=C/O
barrier: 62.0 ± 0.6 kcal/mol

reactant: O=C=C1CC1(Cl)CO
product: O=C=CC/C(Cl)=C/O
barrier: 62.9 ± 2.1 kcal/mol

reactant: O=C=C1CC1(Cl)CO
product: O=C1OC[C@]2(Cl)C[C@H]12
barrier: 68.8 ± 0.6 kcal/mol

reactant: O=C=C1CC1(Cl)CO
product: OC1=C2CC2(Cl)CO1
barrier: 69.2 ± 0.6 kcal/mol

reactant: O=C=C1CC1(Cl)CO
product: C=O.O=CC1=C(Cl)C1
barrier: 71.4 ± 0.6 kcal/mol

reactant: C=C(CCl)C(N)=C=CC(C)F
product: CC(F)/C=C1\CC(CCl)=C1N
barrier: 32.6 ± 0.8 kcal/mol

reactant: C=C(CCl)C(N)=C=CC(C)F
product: C#CC(N)C(=C)CCl.C=CF
barrier: 69.0 ± 0.8 kcal/mol

reactant: CO/C=C(/C)Br
product: Br.C=C=COC
barrier: 73.1 ± 0.4 kcal/mol

reactant: CO/C=C(/C)Br
product: C=C(C)Br.C=O
barrier: 79.1 ± 2.0 kcal/mol

reactant: CN1CC(O)N=CO1
product: C=NC.O=C/N=C/O
barrier: 28.6 ± 0.6 kcal/mol

reactant: CN1CC(O)N=CO1
product: C=NC.O=C/N=C\O
barrier: 30.3 ± 0.6 kcal/mol

reactant: CN1CC(O)N=CO1
product: CN(CC=O)OC=N
barrier: 45.2 ± 0.6 kcal/mol

reactant: CN1CC(O)N=CO1
product: C=NCC(O)NC=O
barrier: 46.3 ± 0.6 kcal/mol

reactant: CN1CC(O)N=CO1
product: C/N=C/C(O)NC=O
barrier: 52.9 ± 0.6 kcal/mol

reactant: CN1CC(O)N=CO1
product: C=NCC(O)/N=C\O
barrier: 53.7 ± 0.6 kcal/mol

reactant: CN1CC(O)N=CO1
product: CN1CC=NC(O)O1
barrier: 75.5 ± 0.6 kcal/mol

reactant: CSCCC(F)(F)Cl
product: CSCC=C(F)F.Cl
barrier: 62.4 ± 0.6 kcal/mol

reactant: CSCCC(F)(F)Cl
product: CSC/C=C(/F)Cl.F
barrier: 73.6 ± 0.6 kcal/mol

reactant: CSCCC(F)(F)Cl
product: C=CC(F)(F)Cl.CS
barrier: 75.4 ± 0.6 kcal/mol

reactant: CSCCC(F)(F)Cl
product: CSCC(Cl)C(F)F
barrier: 85.1 ± 0.6 kcal/mol

reactant: CSCCC(F)(F)Cl
product: CSCC(F)(Cl)CF
barrier: 105.8 ± 0.6 kcal/mol

reactant: C[B-]1(C#[O+])CP1
product: CC(=O)B1CP1
barrier: 40.5 ± 0.4 kcal/mol

reactant: C[B-]1(C#[O+])CP1
product: CBCP=C=O
barrier: 44.8 ± 0.4 kcal/mol

reactant: C[B-]1(C#[O+])CP1
product: C[B-]12CP1C2=[OH+]
barrier: 77.3 ± 0.4 kcal/mol

reactant: CC(=O)C(C)(C)SCO
product: CC(C)=C(C)O.OC=S
barrier: 46.1 ± 0.6 kcal/mol

reactant: CC(=O)C(C)(C)SCO
product: C=O.CC(=O)C(C)(C)S
barrier: 56.0 ± 0.6 kcal/mol

reactant: CC(=O)C(C)(C)SCO
product: C=C(O)C(C)(C)SCO
barrier: 70.8 ± 0.7 kcal/mol

reactant: CC(=O)C(C)(C)SCO
product: C=S.CC(=O)C(C)(C)O
barrier: 75.8 ± 2.1 kcal/mol

reactant: N=C=CC(S)Br
product: Br.N=C=CC=S
barrier: 23.9 ± 0.4 kcal/mol

reactant: N=C=CC(S)Br
product: N=C(Br)/C=C/S
barrier: 25.2 ± 0.4 kcal/mol

reactant: N=C=CC(S)Br
product: Br.N#C/C=C\S
barrier: 28.0 ± 0.4 kcal/mol

reactant: N=C=CC(S)Br
product: N#C/C=C/Br.S
barrier: 43.2 ± 0.5 kcal/mol

reactant: N=C=CC(S)Br
product: N=C(S)/C=C/Br
barrier: 44.1 ± 0.5 kcal/mol

reactant: N=C=CC(S)Br
product: N=C(Br)CC=S
barrier: 45.0 ± 0.4 kcal/mol